[R]CN=C=O with water (addition): calculated barriers against R (gas phase, no zero-point energy; relative to separate molecules; lowest routes found; from a machine-learned potential, ±0.6 kcal/mol)

R = silyl: O.O=C=NC[SiH3] → O=C(O)NC[SiH3]

| R | barrier (kcal/mol) | reaction energy (kcal/mol) |
|---|---|---|
| bromo | 33 | -26 |
| cyanomethyl | 35 | -25 |
| 4-pyridyl | 35 | -24 |
| silyl | 35 | -23 |
| ethynyl | 35 | -24 |
| acetoxy | 36 | -26 |
| 2-thienyl | 36 | -24 |
| trimethylsilyl | 36 | -23 |
| carboxymethyl | 36 | -25 |